Calculated relative energies of isomers, kcal/mol (electronic energies, gas phase; best shapes found; machine-learned potential, ±0.4 kcal/mol)

C[C@@H]1CCN[C@@]1(O)Cl < CC(CCN)C(=O)Cl < C[C@@H]1CCN[C@]1(O)Cl < C[C@@H](CC=N)[C@H](O)Cl
0.0, 0.4, 0.7, 13.2

C/C(N)=P/F < CC(=N)PF < C=C(N)PF < NC1CP1F < NC(=P)CF < C=C([NH3+])[P-]F
0.0, 7.4, 9.2, 10.9, 28.6, 53.8